Calculated reaction energies (electronic energies, gas phase; reactants and products apart; closed-shell steps only; from a machine-learned potential, ±0.7 kcal/mol)

reaction, reaction energy (kcal/mol)
CCC1C=NC(CC#N)=NC1>>CCC1C=N/C(=C/C#N)NC1,-2
CCC1C=NC(CC#N)=NC1>>CC[C@@H]1[C@H]2N=C(CC#N)N[C@@H]12,+8
CCC1C=NC(CC#N)=NC1>>CCN1CC=CN=C1CC#N,+3
CCC1C=NC(CC#N)=NC1>>N#CCC1=N[C@@H]2CC[C@@H]2CN1,+2
COC(=O)/C(=N/S)PCl>>CO/C(O)=C(\N=[SH+])[P-]Cl,+32
CC1=C[C@@]12CCN[C@H](C)C2>>CC1=C[C@@]12[CH-]C[NH2+][C@H](C)C2,+69
CC1=C[C@@]12CCN[C@H](C)C2>>C=C1C=C1CC(C)NCC,+26
CC1=C[C@@]12CCN[C@H](C)C2>>C/C=N/CCC1(C)C=C1C,+14
CC1=C[C@@]12CCN[C@H](C)C2>>C=N[C@H](C)C[C@@]1(C)C=C1C,+17
CC[C@@H]1[C@@H](Cl)N1O>>CCC(Cl)/C=N/O,-24
CC[C@@H]1[C@@H](Cl)N1O>>CC/C=[N+](\O)[CH-]Cl,+25
CC[C@@H]1[C@@H](Cl)N1O>>CCC(CCl)N=O,-8
CC[C@@H]1[C@@H](Cl)N1O>>CC/C(CCl)=N\O,-26
CC[C@@H]1[C@@H](Cl)N1O>>CCC1=NC1Cl.O,-19
CC[C@@H]1[C@@H](Cl)N1O>>CCC1N=C1Cl.O,-13
C=CSC1C=CCC1>>S=CCC1C=CCC1,-1
C=CSC1C=CCC1>>C1=CCC=C1.CC=S,+17
C=CSC1C=CCC1>>C#C.SC1C=CCC1,+38
C=CSC1C=CCC1>>C=C[SH+]C1=C[CH-]CC1,+58
CCP1N[C@@H](C)C(=N)[C@H]1O>>CCP1N[C@@H](C)[C@@]2(N)O[C@@H]12,+15
CCP1N[C@@H](C)C(=N)[C@H]1O>>C=CC(=N)C(O)P(N)CC,+9
CCP1N[C@@H](C)C(=N)[C@H]1O>>CCNP(CC)C(O)C#N,+8
N#C/C(N)=C\Br.OC12CN1N2>>N=C(OC12CN1N2)/C(N)=C\Br,-7
OC=C1CCC1.[O-]/C(Br)=C1/C2O[S+]12>>O=CC1(C(O)(Br)[C-]2C3O[S+]23)CCC1,-18
OC=C1CCC1.[O-]/C(Br)=C1/C2O[S+]12>>Br.[O-]/C(OC=C1CCC1)=C1/C2O[S+]12,-8
OC=C1CCC1.[O-]/C(Br)=C1/C2O[S+]12>>OC(Br)(OC=C1CCC1)[C-]1C2O[S+]12,0
CCC(C)(CO)CCN>>C=CC(C)(CC)CO.N,+17
CCC(C)(CO)CCN>>C=O.CCC(C)CCN,+23
CCC(C)(CO)CCN>>C=N.CCC(C)(C)CO,+24
CCC(C)(CO)CCN>>CC[C@@](C)(CO)[C@@H](C)N,+1
N[C@@H]1C(=C=O)[C@H]2O[Si@H]2C=C1F>>O=C=C1CO[Si@H]2C=C(F)[C@@H]1N2,-43
N[C@@H]1C(=C=O)[C@H]2O[Si@H]2C=C1F>>N[C@@H]1C(=C=O)[C@H]2[OH+][Si]2=C[C-]1F,+25
N[C@@H]1C(=C=O)[C@H]2O[Si@H]2C=C1F>>O=C=C1[C@H]2O[Si@H]2C[C@]2(F)N[C@H]12,+5
C[C@@H]1OC[C@H](Br)C(C)(C)N1F>>CC1=NC(C)(C)C(Br)CO1.F,-48
C[C@@H]1OC[C@H](Br)C(C)(C)N1F>>C[C@@H](F)N1OC[C@H](Br)C1(C)C,-11
C[C@@H]1OC[C@H](Br)C(C)(C)N1F>>Br.CC1OC=CC(C)(C)N1F,+13
C[C@@H]1OC[C@H](Br)C(C)(C)N1F>>C=CN(F)C(C)(C)C(Br)CO,+19
C[C@@H]1OC[C@H](Br)C(C)(C)N1F>>CC1(C)N=COCC1Br.CF,-29
OC12OC(=S)CN1O2>>C=NC(=O)O.O=C=S,-62
OC12OC(=S)CN1O2>>[O-][N+]1=C(O)OC(=S)C1,+4
OC12OC(=S)CN1O2>>O=C(O)N1CC(=S)O1,-10
OC12OC(=S)CN1O2>>O=C1ONCC(=S)O1,-12